Loss of carbon monoxide, calculated (electronic energies, gas phase; products apart; closed-shell steps only; machine-learned potential, ±0.5 kcal/mol)

(barrier, reaction energy; kcal/mol)
C=NC[SiH2]C(N)=O | C=NC[SiH2]N.[C-]#[O+] | 46.0 | -1.9
N#CC(=O)C(=O)C(=O)S | N#CC(=O)C(=O)S.[C-]#[O+] | 46.9 | -4.8
CC1(N(O)[SiH3])CC1=O | CC(C)=NO[SiH3].[C-]#[O+] | 49.2 | -49.0
O=C1SC1O | O=CS.[C-]#[O+] | 51.0 | -13.2
COC(C#N)C=O | COC=C=N.[C-]#[O+] | 54.0 | 24.9
CC/N=C(\Br)C=O | CCN[C]Br.[C-]#[O+] | 58.8 | 30.8
NCC(=O)S | NCS.[C-]#[O+] | 67.6 | 10.5
CC1=C(C)C(=O)OC1 | CC1=C(C)OC1.[C-]#[O+] | 121.1 | 50.6